[R]C=C(O)CCCl (loss of water): computed barriers for 5 substituents R (gas phase, no zero-point energy; closed-shell steps only; lowest routes found; ±0.6 kcal/mol)

R = ethyl: CC/C=C(\O)CCCl → CCC=C=CCCl.O

barrier, kcal/mol
OB(O)/C=C(\O)CCCl → O.OB(O)C=C=CCCl: 79
C=C/C=C(\O)CCCl → C=CC=C=CCCl.O: 81
CC/C=C(\O)CCCl → CCC=C=CCCl.O: 81
O/C(=C\C1CC1)CCCl → ClCC=C=CC1CC1.O: 84
C=C(O)CCCl → C=C=CCCl.O: 86